Isomers, calculated energies in kcal/mol (gas phase, electronic energies; best shapes found; machine-learned potential)

CC#C/C(CC)=[N+](\C)[S-]  0.0
CC#C/C(=C/C)N(C)S  8.0 ± 0.6
C=C=C=C(CC)N(C)S  16.0 ± 0.6
C=C=[C-]/C(=C/C)[NH+](C)S  72.1 ± 0.6

---

CSCOCOCOB(O)O  0.0
CCS(=O)OCOCB(O)O  30.0 ± 0.8
CS(=O)COCOCB(O)O  42.2 ± 0.8
[CH2-][S+](O)COCOCB(O)O  72.5 ± 0.8
C[S+](O)[CH-]OCOCB(O)O  75.2 ± 0.8

---

COCOC[N+](=O)[O-]  0.0
COCOCON=O  1.1 ± 0.6
COCO/C=[N+](\[O-])O  16.8 ± 0.6

---

CC1CCC/C1=C\S  0.0
C[C@@H]1CCC[C@@H]1C=S  3.1 ± 0.6
C=C(C=S)C(C)CC  13.1 ± 0.6
CCC(C)C1=CSC1  16.8 ± 0.6

---

CC(=O)NCC(=O)Br  0.0
C/C(O)=N\CC(=O)Br  12.4 ± 0.6
CC1=NCC(O)(Br)O1  12.7 ± 0.6
C=C(O)NCC(=O)Br  26.2 ± 0.6
C=C1NCC(O)(Br)O1  28.1 ± 0.6
C/C(O)=[NH+]/C=C(\[O-])Br  31.7 ± 0.6

---

CC(=O)CCOCOCS(C)=O  0.0
C=C(O)CCOCOCS(C)=O  13.7 ± 0.8
[CH2-][S+](O)COCOCCC(C)=O  29.2 ± 0.8
CC(=O)CCOCO[CH-][S+](C)O  31.1 ± 0.8

---

CCC(=O)OCOC  0.0
COCOCC(C)=O  19.4 ± 0.3
C=C(O)COCOC  31.1 ± 0.3
COCO/C=C(\C)O  32.5 ± 0.3

---

C=C(C#N)/N=N/C  0.0
CN1CC(C#N)=N1  9.8 ± 0.5
C[N+]1=CC(C#N)[N-]1  32.9 ± 0.5

---

CCC1C=C(N)C(C)(C)O1  0.0
CC(C)=C(N)CC(C)C=O  4.9 ± 0.7
C=C(N)C(C)(C)O/C=C/C  18.8 ± 0.7
[CH-]=C([NH3+])C(C)(C)O/C=C/C  87.6 ± 0.7

---

COCC(=O)Br  0.0
O=CCOCBr  8.2 ± 0.4
CO/C=C(/O)Br  20.5 ± 0.4